Computed reactant, transition state and product (electronic energies, gas phase; ±1.5 kJ/mol)

NCCC=[NH2+] → N=CCC[NH3+] ([1,5] hydrogen shift)

14
reactant, positions in Å
C -1.180 0.013 0.916
C 0.250 -0.372 1.038
N -1.701 0.276 -0.222
C 1.145 0.133 -0.091
N 0.613 -0.268 -1.403
H -1.813 0.061 1.795
H 0.268 -1.466 1.099
H 0.618 -0.022 2.003
H -2.675 0.530 -0.311
H -1.051 0.171 -1.044
H 2.161 -0.220 0.088
H 1.171 1.222 -0.063
H 0.767 -1.256 -1.566
H 1.101 0.221 -2.143

14
transition state, 10 kJ/mol above the reactant
C 0.976 -0.357 -1.018
C 0.908 -0.520 0.468
N 0.097 0.357 -1.606
C -0.491 -0.294 1.036
N -1.055 0.976 0.508
H 1.778 -0.832 -1.575
H 1.633 0.174 0.906
H 1.254 -1.517 0.736
H 0.159 0.466 -2.611
H -0.672 0.852 -0.745
H -1.150 -1.094 0.703
H -0.471 -0.303 2.122
H -2.055 1.029 0.665
H -0.633 1.784 0.952

14
product, -5 kJ/mol relative to the reactant
C 0.994 -0.376 -1.058
C 0.914 -0.497 0.439
N 0.087 0.249 -1.699
C -0.489 -0.313 0.990
N -1.050 1.010 0.556
H 1.853 -0.828 -1.547
H 1.614 0.214 0.888
H 1.265 -1.484 0.741
H 0.244 0.267 -2.702
H -0.903 1.016 -0.490
H -1.160 -1.067 0.586
H -0.509 -0.363 2.075
H -2.035 1.103 0.792
H -0.548 1.791 0.973

Bond lengths, start to saddle to product (Å; atoms in order): N3-H10 1.05, 1.26, 1.74; N5-H10 1.76, 1.32, 1.06